Isomers by computed energy, kcal/mol (gas phase, electronic energies; best shapes found; ±0.7 kcal/mol)

CC1=C(C)C(C)N=C1C#N  0.0
CC1=C(C)C(C#N)=NCC1  5.7
CC1=CCNC(C#N)=C1C  5.8
CC1=C(C)C(C#N)NC=C1  7.8
CC1=CCN[C@]2(C#N)C[C@H]12  23.0
C=C/C(C)=C(/C)C(=N)C#N  25.2
CC1=C(C)[C@H]2CN2[C@@H]1C#N  25.9
C=N/C(C#N)=C(/C)C(=C)C  27.1
C=C1C(=C=N)NCC=C1C  39.5

C[C@]12OC[C@H]1C=NO2  0.0
C=C(CN=O)C(C)=O  11.1
CC1=C(/C=[NH+]\[O-])CO1  23.2
CC1=C(CN=O)CO1  36.3
C=C=C(CO)CN=O  40.9
CC12OC=C1CN2O  64.4

CC(=N)CC(S)C(=O)S  0.0
C[C@H]1C[C@@H](S)C(=S)ON1  39.1
C[C@H]1C[C@H]2S[C@@]2(S)ON1  53.3
C[C@@H](C[C@H]1SC1=S)NO  55.3

O=C=C1CCCOB1O  0.0
CC1CC(=C=O)B(O)O1  1.6
C=CCC(=C=O)B(O)O  9.1
O=C1C[C@H]2C[C@@]12B(O)O  14.6

CN(C)C(S)C(=O)OCS  0.0
C[NH+](C)C([S-])C(=O)OCS  12.7
CN(C)[C@H]1S[C@]1(O)OCS  20.1

O=C(OC(F)(F)F)C(=O)C(F)F  0.0
O=C(OC(F)(F)F)C(O)=C(F)F  4.2
O=C1OC1(OC(F)(F)F)C(F)F  22.1